Isomers by computed energy, eV (electronic energies, gas phase; best shapes found; machine-learned potential, ±0.03 eV)

C/N=C(F)/C=C1/OCONS1  0.00
C/N=C(F)/C=C1\OCONS1  0.10
CNC(F)=C=C(OCO)S#N  1.17
CNC(F)=C=C1OCONS1  1.27
C/N=C(\F)C#COCONS  1.77

---

O=C(Cc1ccc(Cl)cc1)CC(O)S  0.00
O/C(=C\c1ccc(Cl)cc1)CC(O)S  0.28
O=C1C[C@H](O)S[C@H]2C=C(Cl)C=C[C@@H]2C1  0.88